Calculated reaction energies (electronic energies, gas phase; relative to the pair in contact; products in contact)

From C=C=CCN.C[O-]

| product | reaction energy (kJ/mol) |
|---|---|
| CO.[CH2-]C#CCN | -30 ± 2 |
| C=[C-]/C=C/N.CO | 19 ± 2 |

* * *

From C=C=Cc1ccccc1.C[O-]

| product | reaction energy (kJ/mol) |
|---|---|
| COC/[C-]=C\c1ccccc1 | 36 ± 2 |
| C=[C-]C(OC)c1ccccc1 | 43 ± 2 |

* * *

From C=C=Cc1ccc(Cl)cc1.C[O-]

| product | reaction energy (kJ/mol) |
|---|---|
| C=C=[C-]c1ccc(Cl)cc1.CO | -25 ± 4 |
| C=C=Cc1[c-]cc(Cl)cc1.CO | 32 ± 4 |
| C=C=Cc1c[c-]c(Cl)cc1.CO | 29 ± 4 |

* * *

From C=C=C.C[O-]

| product | reaction energy (kJ/mol) |
|---|---|
| CO.[CH-]=C=C | -21 ± 1 |

* * *

From C#CCC=C=C.C[O-]

| product | reaction energy (kJ/mol) |
|---|---|
| C#C/C=C/[C-]=C.CO | -47 ± 1 |
| C#C/C=C\[C-]=C.CO | -40 ± 1 |
| C#CC/C=C(/[CH2-])OC | -55 ± 1 |
| C#CC/C=[C-]\COC | -4 ± 1 |
| [CH-]=C(CC=C=C)OC | -19 ± 2 |

* * *

From C=C=COC(C)=O.C=[O+]C

| product | reaction energy (kJ/mol) |
|---|---|
| C=C=C[O+](C)C(C)=O.C=O | 36 ± 2 |